Easiest reactions found, calculated (electronic energies, gas phase; products apart; closed-shell steps only)

Reactions of O=C1CCC(C(=O)O)N1

| product | barrier (kJ/mol) | reaction energy (kJ/mol) |
|---|---|---|
| O=C1O[C@]2(O)CC[C@H]1N2 | 189 ± 3 | 84 ± 3 |
| O=C(O)C1CCC(O)=N1 | 221 ± 3 | 47 ± 3 |
| O=C1CCC(=C(O)O)N1 | 318 ± 3 | 104 ± 3 |
| O=C1CCCN1.O=C=O | 329 ± 3 | -21 ± 3 |
| O.O=C=C1CCC(=O)N1 | 346 ± 3 | 196 ± 3 |
| N=C(CCC=O)C(=O)O | 394 ± 3 | 119 ± 3 |
| CCC(=O)/N=C/C(=O)O | 490 ± 3 | 113 ± 3 |

Reactions of CN=C=NC(N)(S)C#CO

| product | barrier (kJ/mol) | reaction energy (kJ/mol) |
|---|---|---|
| CNC#N.NC(=S)C#CO | 104 ± 3 | -35 ± 3 |
| CNC#N.N=C(S)C#CO | 110 ± 3 | 12 ± 3 |
| C/N=C1/N=C(N)C(S)=C1O | 123 ± 3 | -262 ± 3 |
| CN=C=N.NC(S)=C=C=O | 163 ± 3 | -80 ± 3 |

Reactions of CCN1C[C@H](C)[C@@H]1C

| product | barrier (kJ/mol) | reaction energy (kJ/mol) |
|---|---|---|
| C/C=N/CC.C=CC | 264 ± 9 | 51 ± 2 |
| C/C=C\C.C=NCC | 269 ± 9 | 70 ± 2 |
| C/C=N\CC.C=CC | 275 ± 9 | 66 ± 2 |
| C=CC(C)CNCC | 285 ± 2 | -6 ± 2 |
| CCN1CCC(C)C1 | 427 ± 3 | -63 ± 2 |